Easiest calculated reactions found for CSC(=O)Cc1ccc(C#N)cc1, by partner (gas phase, no zero-point energy; relative to the pair in contact; products in contact; closed-shell steps only; ±4 kJ/mol)

| partner | products | barrier (kJ/mol) | reaction energy (kJ/mol) |
|---|---|---|---|
| acetaldehyde enolate | C=COC([O-])(Cc1ccc(C#N)cc1)SC | 22 | -14 |
| cyanide | C#N.CS/C([O-])=C/c1ccc(C#N)cc1 | 23 | -44 |
| fluoride | CSC([O-])(F)Cc1ccc(C#N)cc1 | 26 | -19 |
| chloride | CS/C([O-])=C/c1ccc(C#N)cc1.Cl | 50 | 48 |
| bromide | CBr.N#Cc1ccc(CC(=O)[S-])cc1 | 278 | 77 |